Lowest calculated barriers found (gas phase, electronic energies; relative to separate molecules; products in contact; ±3 kJ/mol)

**COC([O-])(C=N)CC#N**
- COC(=O)C=N.[CH2-]C#N: activation energy 93 kJ/mol, reaction energy 67 kJ/mol  (dissociation)
- COC(O)(C=N)[CH-]C#N: activation energy 144 kJ/mol, reaction energy 57 kJ/mol  ([1,3] hydrogen shift)
- COCC(=O)C=N.[C-]#N: activation energy 197 kJ/mol, reaction energy 81 kJ/mol  (loss of cyanide)

**C=C(O)CC=N.CS/N=C/CF**
- C=C(O)CC(N)N(/C=C/F)SC: activation energy 146 kJ/mol, reaction energy -36 kJ/mol  (addition)